Isomers by computed energy, kJ/mol (gas phase, electronic energies; best shapes found)

| isomer | energy |
|---|---|
| C#CC1(C(=O)F)CNO1 | 0 |
| O=C(F)C1=C=CONC1 | 0 |
| C#C/C(ON=C)=C(/O)F | 16 ± 3 |
| C#C/C(C[NH+]=O)=C(/[O-])F | 24 ± 3 |
| C#C/C(C[NH+]=O)=C(\[O-])F | 31 ± 9 |

| isomer | energy |
|---|---|
| O=C1CC(F)CS1 | 0 |
| O=C1CC(CF)S1 | 55 ± 2 |
| O=CCC(=S)CF | 127 ± 2 |
| O=C=CC(S)CF | 135 ± 2 |
| OC1=CC(CF)S1 | 156 ± 2 |

| isomer | energy |
|---|---|
| ONC1(CF)COCN1 | 0 |
| COCN/C(CF)=N/O | 12 ± 3 |
| COCNC(CF)N=O | 95 ± 3 |

| isomer | energy |
|---|---|
| C=CC(=O)CCF | 0 |
| C/C=C\C(=O)CF | 8 ± 2 |
| C=C[C@H]1O[C@@H]1CF | 111 ± 2 |

| isomer | energy |
|---|---|
| C=C(NCNO[SiH3])SC | 0 |
| CSC1(C[SiH3])NCNO1 | 39 ± 3 |
| C=NOC(N)(C[SiH3])SC | 50 ± 3 |
| CS/C(=C\[SiH3])NCNO | 69 ± 3 |
| CS/C(C[SiH3])=N\C[NH2+][O-] | 134 ± 3 |

| isomer | energy |
|---|---|
| CCC(N)(C=O)CC | 0 |
| CCC(=N)C(O)CC | 4 ± 2 |
| CCC(=N)C(C)CO | 19 ± 2 |
| CC[C@]1(N)[C@@H](C)[C@@H]1O | 77 ± 2 |
| CC[C@@]1([NH3+])[C-](O)[C@@H]1C | 368 ± 2 |